Easiest reactions found, calculated (gas phase, electronic energies; products apart; closed-shell steps only; machine-learned potential)

Start: C=C(C)C(N)=C=C(O)Cl

| product | barrier (kJ/mol) | reaction energy (kJ/mol) | kind |
|---|---|---|---|
| C=C(C)C(N)=C=C=O.Cl | 73 ± 3 | -18 ± 3 | loss of hydrogen chloride |
| C=C(C)C(=N)C#CO.Cl | 98 ± 3 | 87 ± 3 | loss of hydrogen chloride |
| CC1(C)C(N)=C1C(=O)Cl | 148 ± 3 | -37 ± 3 |  |
| C=C(C)C(=N)C#CCl.O | 210 ± 3 | 70 ± 3 | loss of water |


Start: CO[C@@]12C[C@@H](C1)SCO2

| product | barrier (kJ/mol) | reaction energy (kJ/mol) | kind |
|---|---|---|---|
| COC1=CC(SCO)C1 | 256 ± 3 | 41 ± 3 |  |
| C=CSCOC(=C)OC | 263 ± 9 | 52 ± 3 |  |
| COC1(C)C=CSCO1 | 288 ± 3 | -43 ± 3 |  |
| COC1(OCS)C=CC1 | 301 ± 9 | 82 ± 3 |  |